Loss of hydrogen bromide, calculated barrier and reaction energy (gas phase, electronic energies; products apart; machine-learned potential, ±0.6 kcal/mol)

(barrier, reaction energy; kcal/mol)
CC/C(=N/C(Br)=N/O)[SiH2]C | Br.CC/C(=N/C#[N+][O-])[SiH2]C | 37.4 | 32.3
CCCCC(O)(Br)Br | Br.CCC/C=C(/O)Br | 42.4 | 20.7
CO[C@@](C)(Br)[C@H](O)F | Br.C=C(OC)C(O)F | 39.9 | 20.9
ClCC1=NCSCC1Br | Br.ClCC1=CCSC=N1 | 49.4 | 13.7
CO[C@@](C)(Br)[C@H](O)F | Br.CO/C(C)=C(/O)F | 45.9 | 30.1
CC(C=O)C(=N)Br | Br.CC(C#N)C=O | 38.8 | 6.7